Computed reactions, easiest found (gas phase, no zero-point energy; products apart; closed-shell steps only; ±0.5 kcal/mol)

Reactions of C[C@H](N)[C@H](O)ON

| product | barrier (kcal/mol) | reaction energy (kcal/mol) |
|---|---|---|
| CC(N)C=O.NO | 50 | +17 |
| CC(N)/C=[NH+]\[O-].O | 120 | +16 |